[R]CC(=O)F with isoprene ([4+2] cycloaddition): computed barriers for 7 substituents R (gas phase, no zero-point energy; relative to separate molecules; lowest routes found; ±0.8 kcal/mol)

R = 2-thienyl: C=CC(=C)C.O=C(F)Cc1cccs1 → CC1=CCC(F)(Cc2cccs2)OC1

| R | barrier (kcal/mol) | reaction energy (kcal/mol) |
|---|---|---|
| dimethylamino | 31.2 | -16.9 |
| mercapto | 32.0 | -19.5 |
| 2-thienyl | 33.2 | -18.8 |
| formyl | 34.1 | -18.7 |
| hydroxy | 34.8 | -18.4 |
| H | 35.0 | -16.0 |
| dimethylphosphino | 35.3 | -15.0 |